Calculated relative energies of isomers, kJ/mol (gas phase, electronic energies; best shapes found)

O=C(Cc1ccncc1)CC(F)F  0
O/C(=C/C(F)F)Cc1ccncc1  46 ± 4
O=C(/C=C1/C=CN=CC1)CC(F)F  106 ± 4

CC(C)CC1(O)CC(=O)OO1  0
CC(C)CC(=O)CC(=O)OO  18 ± 2
CC(C)/C=C(/O)CC(=O)OO  59 ± 2

CC(=O)/C(F)=C(\C)Br  0
CC1(Br)OCC=C1F  11 ± 2
CC1=C(F)C(Br)CO1  18 ± 2
CC(=O)[C@]1(F)C[C@@H]1Br  44 ± 2

O=C1CN=NN1Cc1ccccc1  0
[N-]=[N+]=NCC(=O)Cc1ccccc1  70 ± 4
N=N/N=C/C(=O)Cc1ccccc1  122 ± 4
C=N/N=N\C(=O)Cc1ccccc1  137 ± 4
N=N/N=C\C(=O)Cc1ccccc1  138 ± 4

CC(=O)CS(C)(=O)=O  0
C/C(O)=C/S(C)(=O)=O  12 ± 2
C=C(O)CS(C)(=O)=O  37 ± 2
CC(=O)C=S(C)(=O)O  149 ± 2
C=S(C)(=O)OC(C)=O  167 ± 2
C=S(=O)(O)CC(C)=O  188 ± 2
C=S1(=O)CC(C)(O)O1  226 ± 2

CN(N)C#CC(F)/C=C/C=O  0
CN(N)C#CC(F)/C=C\C=O  13 ± 3
CN(N)C#C[C@H](F)[C@H]1C=CO1  109 ± 3

CSCC(=O)Cc1ccco1  0
C=C=CC(=O)CC(=O)CSC  118 ± 3
CSCC(=O)C=C=C/C=C\O  146 ± 3

CC#C[N-]C[S+]=N  0
CC#CN1CS1=N  8 ± 2
CC#CN1CSN1  14 ± 2
C=[S+]N[N-]C#CC  94 ± 9

C[C@H]1O[C@@H](O)COC1=S  0
CC1=C(S)OC(CO)O1  35 ± 3
CC(=C=S)OC(O)CO  104 ± 3

NC(=O)CC(=O)Cc1ccc(N)cc1  0
NC(=O)[C@H]1C(=O)CC2=CCC(N)=C[C@H]21  83 ± 4
N=C1C=CC(CC(=O)CC(N)=O)=CC1  119 ± 4
N=C1CC(=O)C[C@H]2C=CC(N)=C[C@@H]2O1  184 ± 4